Easiest reactions found, calculated (electronic energies, gas phase; relative to separate molecules; products apart, ions in contact; closed-shell steps only; from a machine-learned potential)

Start: NCCC1=CNN=CC1
* C#N.C=C(C=N)CCN, activation energy 43 ± 1 kcal/mol, ΔE = 10 ± 1 kcal/mol
* NCCC1=C[NH2+][N-]C=C1, activation energy 46 ± 1 kcal/mol, ΔE = 30 ± 1 kcal/mol
* C=C1CC=NNC1.C=N, activation energy 57 ± 1 kcal/mol, ΔE = 31 ± 1 kcal/mol
* NCCC1=CCN2NC12, activation energy 76 ± 2 kcal/mol, ΔE = 24 ± 1 kcal/mol

Start: C/N=C(/CN)OCCl
* C/N=C(\Cl)CN.C=O, activation energy 38 ± 1 kcal/mol, ΔE = 13 ± 1 kcal/mol
* CN/C(=C/N)OCCl, activation energy 64 ± 1 kcal/mol, ΔE = 9 ± 1 kcal/mol
* C=NC(=O)CN.CCl, activation energy 65 ± 1 kcal/mol, ΔE = 5 ± 1 kcal/mol

Start: C/C=C(\O)NO.CNC(O)=C=O
* C/C=C(/[NH-])O.C/[NH+]=C(\O)C(=O)O, activation energy 12 ± 1 kcal/mol, ΔE = -49 ± 2 kcal/mol

Start: CC1=N[C@@H]2OC[C@]12C
* CC1=C(C)N=COC1, activation energy 30 ± 1 kcal/mol, ΔE = -34 ± 1 kcal/mol
* C=O.CC1=CN=C1C, activation energy 54 ± 1 kcal/mol, ΔE = 43 ± 1 kcal/mol
* C[C@H]1N=C[C@]1(C)C=O, activation energy 59 ± 1 kcal/mol, ΔE = -15 ± 1 kcal/mol
* CC#N.CC1=COC1, activation energy 68 ± 1 kcal/mol, ΔE = 4 ± 1 kcal/mol

Start: N[C@@H]1C[C@@H]2C[C@]2(F)S1
* N=CC[C@@H]1C[C@]1(F)S, activation energy 46 ± 1 kcal/mol, ΔE = 12 ± 1 kcal/mol
* N/C=C/[C@@H]1C[C@]1(F)S, activation energy 50 ± 1 kcal/mol, ΔE = 13 ± 1 kcal/mol
* N[C@H]1C[C@@H]1CC(F)=S, activation energy 53 ± 1 kcal/mol, ΔE = 7 ± 1 kcal/mol
* C=C1S[C@H](N)C[C@H]1F, activation energy 62 ± 2 kcal/mol, ΔE = -13 ± 1 kcal/mol
* F[C@]12C[C@H]1C=CS2.N, activation energy 70 ± 1 kcal/mol, ΔE = 14 ± 1 kcal/mol
* F.NC1CC2=C(C2)S1, activation energy 79 ± 1 kcal/mol, ΔE = 49 ± 1 kcal/mol
* F.N[C]CC1CC1=S, activation energy 80 ± 1 kcal/mol, ΔE = 66 ± 1 kcal/mol
* F.N[C@@H]1C[C@@H]2C=C2S1, activation energy 85 ± 1 kcal/mol, ΔE = 47 ± 1 kcal/mol
* C[C@@H]1C[C@]1(F)SC=N, activation energy 102 ± 1 kcal/mol, ΔE = 11 ± 1 kcal/mol

Start: N[C@@H]1C=N[C@@](Cl)(/C(F)=C/Cl)O1
* NC1=CN2[C@](Cl)(O1)[C@]2(F)CCl, activation energy 58 ± 1 kcal/mol, ΔE = 19 ± 1 kcal/mol
* C#[N+][C-](Cl)/C(F)=C/Cl.NC=O, activation energy 60 ± 1 kcal/mol, ΔE = 57 ± 1 kcal/mol
* N=C/C=N\C(O)(Cl)/C(F)=C/Cl, activation energy 65 ± 1 kcal/mol, ΔE = 16 ± 1 kcal/mol
* F/C(=C\Cl)[C@]1(Cl)N[C@H]2N[C@H]2O1, activation energy 79 ± 1 kcal/mol, ΔE = 25 ± 1 kcal/mol